Isomers, calculated energies in kJ/mol (electronic energies, gas phase; best shapes found; from a machine-learned potential, ±3 kJ/mol)

C/C(Cl)=C(/C)C(N)CCl  0
C=CC(C)(N)C(C)(Cl)Cl  10
CC(Cl)(Cl)[C@]1(C)C[C@H]1N  33

C#CC(=S)C(C)(C=N)CF  0
CC1(CF)C(=N)CC2=C1S2  70
CC1(CF)C=[NH+]C=C=C1[S-]  79